Isomers by computed energy, kcal/mol (gas phase, no zero-point energy; best shapes found; from a machine-learned potential, ±0.6 kcal/mol)

isomer,energy
C=C(Br)/C=C/C1CC1,0
C=C(Br)/C=C\C1CC1,2
C=CCC1C=C(Br)C1,4
BrC1=CC(C2CC2)C1,9

isomer,energy
C=C/C=C/SC,0
CSC1C=CC1,14
C=CC/C=[S+]/[CH2-],41